Calculated reactions, lowest barriers found (gas phase, no zero-point energy; relative to separate molecules; from a machine-learned potential, ±0.8 kcal/mol)

reaction, barrier, reaction energy (kcal/mol)
C=C(/C=C\N)c1ccc(C#N)cc1 >> C/C(=C\C=N)c1ccc(C#N)cc1  28.2  -1.1
C=C1C=CC=N1.CC(=S)SN >> CC(=S)SNCc1ccc[nH]1  21.9  -27.9
C=C1C=CC=N1.CC(=S)SN >> C=C1C=CC(SC(=C)SN)N1  23.9  -3.6
C=C1C=CC=N1.CC(=S)SN >> C=C(SN)SC1CC=NC1=C  32.2  -4.3
C=C1C=CC=N1.CC(=S)SN >> C=C(SN)SC1(C)C=CC=N1  32.6  -5.2
C=C1C=CC=N1.CC(=S)SN >> C[C@]1(SN)CC2=N[C@@H](C=C2)S1  35.4  19.9
C=C1C=CC=N1.CC(=S)SN >> C[C@]1(SN)CC2=C[C@H](C=N2)S1  36.0  19.2